Calculated reactions, lowest barriers found (electronic energies, gas phase; reactants and products apart; closed-shell steps only)

**Br.c1ccc(C2CC2)cc1**

| product | barrier (kJ/mol) | reaction energy (kJ/mol) | kind |
|---|---|---|---|
| CCC(Br)c1ccccc1 | 125 ± 3 | -115 ± 3 |  |
| BrC1(C2CC2)C=CCC=C1 | 140 ± 3 | 58 ± 3 | addition |
| BrC1C=C(C2CC2)C=CC1 | 156 ± 3 | 48 ± 3 | addition |
| BrC1CC=CC=C1C1CC1 | 169 ± 3 | 48 ± 3 | addition |
| BrC1C=CC(C2CC2)=CC1 | 179 ± 3 | 52 ± 3 | addition |
| Br[C@@H]1C=CC=C[C@H]1C1CC1 | 191 ± 3 | 58 ± 3 | addition |

**C=CCC(=O)N=C**

| product | barrier (kJ/mol) | reaction energy (kJ/mol) | kind |
|---|---|---|---|
| C=CCCN=C=O | 104 ± 2 | -67 ± 2 | [3,3] sigmatropic shift |
| CC1C=NC(=O)C1 | 220 ± 2 | -104 ± 2 |  |
| C=C=C.CN=C=O | 246 ± 2 | 86 ± 2 |  |
| O=C1C=CCCN1 | 255 ± 2 | -131 ± 2 |  |

**CC(=S)C1=CCC(C)C1**

| product | barrier (kJ/mol) | reaction energy (kJ/mol) | kind |
|---|---|---|---|
| C=C(S)C1=CCC(C)C1 | 252 ± 3 | 24 ± 3 | [1,3] hydrogen shift |
| C=C[C@@]1(C(C)=S)C[C@H]1C | 293 ± 9 | 114 ± 3 | [1,3] shift of a group |
| CC1CC/C(=C2\CS2)C1 | 300 ± 3 | 62 ± 3 |  |
| C=C1S[C@@H]2C[C@H](C)C[C@H]12 | 344 ± 3 | 27 ± 3 |  |
| CC(=S)[C@@H]1[C@@H]2C[C@H](C)[C@@H]21 | 362 ± 9 | 156 ± 3 |  |